Calculated reactions, lowest barriers found (gas phase, electronic energies; products apart; closed-shell steps only; ±0.8 kcal/mol)

Reactions of N=C(Cl)N=C=NC(S)CON
  N#CNC(=N)Cl.NOCC=S   reaction energy 14.6 kcal/mol, barrier 42.0 kcal/mol
  N=C=NC(=N)Cl.NOCC=S   reaction energy 19.6 kcal/mol, barrier 46.7 kcal/mol
  N#CCl.N=C=NC(S)CON   reaction energy 18.4 kcal/mol, barrier 66.4 kcal/mol
  N.N=C(Cl)N=C=NC(S)C=O   reaction energy -28.9 kcal/mol, barrier 66.5 kcal/mol

---

Reactions of CC[C@@H]1N2[C@H](C)[C@@]12Cl
  C/C=N\C(Cl)=C\CC   reaction energy -22.4 kcal/mol, barrier 39.8 kcal/mol